Calculated barriers (electronic energies, gas phase; closed-shell steps only; machine-learned potential, ±0.7 kcal/mol)

**C=CCc1ccc(CF)[nH]1**
→ C=CCC1C=CC(CF)=N1: activation energy 51.5 kcal/mol  ([1,5] hydrogen shift)
→ FCC1=CC2CCCC2=N1: activation energy 82.3 kcal/mol
→ F/C=C1\NC2=CC1CCC2: activation energy 120.2 kcal/mol
**CCCCC(CN)NC**
→ C/N=C/CN.CCCC: activation energy 103.5 kcal/mol
→ C=N.CCCCCNC: activation energy 108.5 kcal/mol
**C/C(=C/O)[C@H]1N[C@H](F)C[C@H]1O**
→ C/C(=C/O)[C@H]1N=CC[C@H]1O.F: activation energy 41.6 kcal/mol  (loss of hydrogen fluoride)
→ C/C(=C/O)[C@@H]1C=C[C@@H](F)N1.O: activation energy 61.7 kcal/mol  (loss of water)
→ C/C(=C/O)CNC(F)CC=O: activation energy 85.4 kcal/mol
→ C/C(=C/O)[C@H]1[NH2+][C@H](F)C[C-]1O: activation energy 90.4 kcal/mol  (hydrogen shift)
→ C/C(=C/O)[C@H](C=O)N[C@@H](C)F: activation energy 92.7 kcal/mol
**NOC(N)=C=C(F)[SiH3]**
→ F.N=C(C#C[SiH3])ON: activation energy 16.2 kcal/mol  (loss of hydrogen fluoride)
→ [NH-]OC(=[NH2+])/C=C(/F)[SiH3]: activation energy 24.6 kcal/mol  ([1,4] hydrogen shift)
→ N=O.NC#CC(F)[SiH3]: activation energy 54.8 kcal/mol